Calculated reaction path (gas phase, no zero-point energy; ±0.5 kcal/mol)

C[C@@]1(CO)CCC[C@@H](O)C1 → CC(C)(CO)CCCC=O

Reactant (Å):
C 0.46 1.55 1.66
C -0.08 0.55 0.64
C -1.48 0.10 1.08
O -2.42 1.15 1.15
C -0.12 1.21 -0.74
C -0.44 0.23 -1.87
C 0.54 -0.94 -1.87
C 0.54 -1.65 -0.53
O 1.52 -2.68 -0.60
C 0.85 -0.67 0.60
H 1.49 1.83 1.41
H 0.47 1.11 2.67
H -0.13 2.46 1.68
H -1.89 -0.61 0.37
H -1.40 -0.41 2.04
H -2.18 1.73 1.87
H 0.86 1.66 -0.94
H -0.85 2.02 -0.73
H -1.46 -0.15 -1.76
H -0.40 0.74 -2.83
H 1.55 -0.58 -2.06
H 0.30 -1.66 -2.65
H -0.45 -2.10 -0.37
H 1.55 -3.12 0.25
H 0.83 -1.19 1.56
H 1.88 -0.33 0.45

Transition state (Å), 91.3 kcal/mol above it:
C 0.51 1.49 1.71
C -0.01 0.48 0.68
C -1.41 0.04 1.11
O -2.35 1.10 1.16
C -0.03 1.16 -0.69
C -0.43 0.26 -1.85
C 0.47 -0.96 -1.97
C 0.38 -1.90 -0.81
O 1.22 -2.93 -0.76
C 0.94 -0.72 0.70
H 1.54 1.78 1.47
H 0.51 1.06 2.72
H -0.09 2.39 1.72
H -1.83 -0.67 0.40
H -1.35 -0.47 2.08
H -2.15 1.65 1.92
H 0.98 1.56 -0.88
H -0.70 2.02 -0.64
H -1.47 -0.06 -1.73
H -0.40 0.83 -2.78
H 1.52 -0.67 -2.11
H 0.20 -1.57 -2.83
H -0.64 -2.08 -0.46
H 1.24 -1.94 0.16
H 0.91 -1.21 1.68
H 1.96 -0.38 0.50

Product (Å), at 14.8 kcal/mol:
C 0.52 1.68 1.77
C 0.22 0.51 0.83
C -1.08 -0.16 1.24
O -2.23 0.65 1.05
C 0.14 1.08 -0.60
C -0.50 0.24 -1.70
C 0.25 -1.03 -2.13
C -0.33 -2.29 -1.54
O 0.31 -3.17 -1.01
C 1.35 -0.51 0.99
H 1.45 2.17 1.50
H 0.60 1.34 2.80
H -0.26 2.45 1.72
H -1.26 -1.05 0.65
H -1.01 -0.48 2.29
H -2.21 1.37 1.69
H 1.15 1.36 -0.91
H -0.44 2.00 -0.55
H -1.53 -0.02 -1.42
H -0.59 0.89 -2.57
H 1.32 -0.98 -1.91
H 0.15 -1.16 -3.21
H -1.43 -2.38 -1.64
H 1.20 -1.41 0.40
H 1.43 -0.82 2.04
H 2.31 -0.07 0.71

Bond lengths, start to saddle to product (Å; atoms in order): C8–C10 1.52, 2.00, 3.52; O9–H24 0.96, 1.35, 2.42; C10–H24 2.57, 1.37, 1.09


CC1(S)NCCCO1 → CC1=NCCCO1.S (loss of hydrogen sulfide)

Reactant (Å):
C -1.77 -1.37 1.03
C -0.72 -0.72 0.15
S -0.60 -1.83 -1.36
N 0.52 -0.59 0.88
C 1.55 0.18 0.20
C 0.98 1.55 -0.12
C -0.31 1.37 -0.90
O -1.22 0.54 -0.18
H -2.69 -1.51 0.47
H -1.42 -2.34 1.37
H -1.95 -0.72 1.88
H 0.53 -1.32 -1.87
H 0.85 -1.51 1.12
H 2.40 0.27 0.88
H 1.91 -0.30 -0.72
H 1.69 2.13 -0.71
H 0.76 2.08 0.80
H -0.83 2.31 -1.05
H -0.11 0.92 -1.88

Transition state (Å), 24.9 kcal/mol above it:
C -1.83 -1.32 1.00
C -0.81 -0.34 0.54
S 0.03 -2.51 -1.36
N 0.46 -0.53 0.80
C 1.50 0.31 0.22
C 0.95 1.69 -0.05
C -0.36 1.55 -0.77
O -1.29 0.75 0.01
H -2.55 -1.46 0.20
H -1.35 -2.27 1.23
H -2.33 -0.92 1.88
H 1.03 -2.46 -2.25
H 0.68 -1.53 0.77
H 2.34 0.33 0.90
H 1.80 -0.19 -0.71
H 1.65 2.26 -0.66
H 0.80 2.24 0.88
H -0.88 2.50 -0.92
H -0.25 1.03 -1.72

Product (Å), at 1.1 kcal/mol:
C -1.92 -1.09 0.87
C -0.87 -0.17 0.34
S 0.93 -3.92 -0.02
N 0.35 -0.51 0.28
C 1.33 0.46 -0.19
C 0.82 1.89 -0.12
C -0.56 1.91 -0.74
O -1.43 1.01 -0.04
H -2.68 -1.28 0.12
H -1.46 -2.02 1.18
H -2.41 -0.63 1.73
H 2.13 -3.78 -0.61
H 0.79 -2.58 0.15
H 2.23 0.34 0.42
H 1.62 0.21 -1.21
H 1.48 2.57 -0.65
H 0.76 2.22 0.92
H -1.03 2.89 -0.67
H -0.51 1.61 -1.79

Bond lengths, start to saddle to product (Å; atoms in order): C2–S3 1.88, 3.01, 4.17; N4–H13 1.01, 1.03, 2.13; S3–H13 2.89, 2.43, 1.35